Calculated start, saddle point and product (gas phase, no zero-point energy; machine-learned potential, ±0.3 kcal/mol)

CCOCC(=O)O → C=C.O=C(O)CO (loss of ethylene)

15
reactant, positions in Å
C -2.1 0.5 0.4
C -0.8 0.2 1.1
O 0.3 1.0 0.5
C 0.8 0.4 -0.6
C 1.7 -0.7 -0.4
O 2.0 -1.2 0.7
O 2.2 -1.2 -1.5
H -2.9 -0.0 0.9
H -2.3 1.6 0.4
H -2.1 0.2 -0.6
H -0.8 0.5 2.1
H -0.6 -0.8 1.1
H 0.0 0.1 -1.3
H 1.4 1.2 -1.1
H 2.8 -2.0 -1.3

15
transition state, 69.2 kcal/mol above the reactant
C -2.2 0.7 0.7
C -1.0 0.2 1.3
O 0.1 1.0 -0.0
C 0.6 0.1 -1.0
C 1.7 -0.8 -0.4
O 1.9 -1.0 0.7
O 2.5 -1.3 -1.4
H -2.9 0.1 0.2
H -2.6 1.6 1.3
H -1.2 1.2 -0.1
H -0.5 0.6 2.1
H -0.8 -0.9 1.1
H -0.1 -0.5 -1.4
H 1.1 0.7 -1.8
H 3.1 -1.9 -1.0

15
product, +12.8 kcal/mol relative to the reactant
C -2.3 0.2 1.4
C -1.2 -0.4 1.9
O 0.1 1.5 -0.6
C 0.7 0.6 -1.5
C 1.6 -0.4 -0.8
O 1.6 -0.7 0.4
O 2.3 -1.1 -1.7
H -2.9 -0.3 0.6
H -2.6 1.2 1.7
H -0.3 1.0 0.1
H -0.6 0.2 2.7
H -0.9 -1.4 1.7
H -0.0 0.1 -2.1
H 1.3 1.2 -2.2
H 2.8 -1.8 -1.2

Bond lengths, start to saddle to product (Å; atoms in order): C1–H10 1.09, 1.38, 2.49; C2–O3 1.42, 1.92, 3.41; O3–H10 2.77, 1.28, 0.96